Calculated reactions (gas phase, no zero-point energy; ±0.8 kcal/mol)

C[CH:1](Oc1ccccc1)[N:2]=[N+:3]=[N-]>>C[C:1](Oc1ccccc1)=[NH:2].N#[N:3]
broken C1-H4, N2-N3; formed N2-H4
barrier 38.4 kcal/mol

[N-]=[N+:4]=[N:3][CH:2](Oc1ccccc1)[CH3:1]>>N#[N:4].c1ccc(O/[CH:2]=[N:3]/[CH3:1])cc1
broken C1-C2, N3-N4; formed C1-N3
barrier 39.2 kcal/mol

c1ccc(O[CH:2]([CH3:1])[N:3]=[N+]=[N-:4])cc1>>[N+](=[N-:3])=[NH:4].c1ccc(O[CH:2]=[CH2:1])cc1
broken C1-H5, C2-N3; formed N4-H5
barrier 44.6 kcal/mol

CC(N=[N+]=[N-:1])O[c:2]1cccc[cH:3]1>>C[C@H]1N=N[N:1]2[C@@:2]3(C=CC=C[C@H:3]23)O1
formed N1-C2, N1-C3
barrier 61.4 kcal/mol

c1ccc(O[CH:2](N=[N+]=[N-:3])[CH3:1])cc1>>c1ccc(O/[CH:2]=N\N=[N:3]/[CH3:1])cc1
broken C1-C2; formed C1-N3
barrier 84.0 kcal/mol